Calculated reaction energies (gas phase, electronic energies; products apart; closed-shell steps only; machine-learned potential, ±0.6 kcal/mol)

reactant: Nc1ccc(C2CC2)cc1
product: C=CCc1ccc(N)cc1
reaction energy: -5 kcal/mol

reactant: Nc1ccc(C2CC2)cc1
product: C/C=C/c1ccc(N)cc1
reaction energy: -10 kcal/mol

reactant: Nc1ccc(C2CC2)cc1
product: C=C/C=C1/C=CC(N)=CC1
reaction energy: 20 kcal/mol

reactant: Nc1ccc(C2CC2)cc1
product: N=C1C=CC(C2CC2)=CC1
reaction energy: 27 kcal/mol

reactant: Nc1ccc(C2CC2)cc1
product: NC12C=CC(=CCC1)C=C2
reaction energy: 57 kcal/mol

reactant: Nc1ccc(C2CC2)cc1
product: N[C@H]1C=C[C@@]2(C=C1)[C@@H]1C[C@@H]12
reaction energy: 56 kcal/mol

reactant: Nc1ccc(C2CC2)cc1
product: N=C1C=CC(C2CC2)C=C1
reaction energy: 26 kcal/mol

reactant: CO[C@@H]1C[C@H]1CC(=O)O
product: COCC/C=C\C(=O)O
reaction energy: -7 kcal/mol

reactant: CO[C@@H]1C[C@H]1CC(=O)O
product: C=C(CCC(=O)O)OC
reaction energy: -13 kcal/mol

reactant: CO[C@@H]1C[C@H]1CC(=O)O
product: CO[C@@H]1C[C@H]1C.O=C=O
reaction energy: -4 kcal/mol

reactant: O=C(O)C[C@@H]1C[C@H]1B(O)O
product: C[C@@H]1C[C@H]1B(O)O.O=C=O
reaction energy: -6 kcal/mol

reactant: O=C(O)C[C@@H]1C[C@H]1B(O)O
product: O=C1CCCC(B(O)O)O1
reaction energy: -10 kcal/mol

reactant: O=C(O)C[C@@H]1C[C@H]1B(O)O
product: OB(O)[C@@H]1C[C@H]1C=C(O)O
reaction energy: 26 kcal/mol

reactant: O=C(O)C[C@@H]1C[C@H]1B(O)O
product: O.O=C=C[C@@H]1C[C@H]1B(O)O
reaction energy: 40 kcal/mol

reactant: O=C(O)C[C@@H]1C[C@H]1B(O)O
product: OC[C@@H]1C[C@H]1B(O)O.[C-]#[O+]
reaction energy: 28 kcal/mol

reactant: C=C(C)[C@@H]1C[C@H]1OC
product: C=C(C=C(C)C)OC
reaction energy: -14 kcal/mol

reactant: C=C(C)[C@@H]1C[C@H]1OC
product: C=C(C)C1C=C1.CO
reaction energy: 41 kcal/mol

reactant: COC[C@@H]1C[C@H]1CF
product: C=C1CC1COC.F
reaction energy: 24 kcal/mol

reactant: COC[C@@H]1C[C@H]1CF
product: COCCC/C=C/F
reaction energy: -4 kcal/mol

reactant: COC[C@@H]1C[C@H]1CF
product: C=C1CC1CF.CO
reaction energy: 27 kcal/mol

reactant: COC[C@@H]1C[C@H]1CF
product: C[C@H](C=O)[C@@H](C)CF
reaction energy: -28 kcal/mol

reactant: CC(=O)C[C@@H]1C[C@H]1Cl
product: CC(=O)/C=C/CCCl
reaction energy: -10 kcal/mol

reactant: CC(=O)C[C@@H]1C[C@H]1Cl
product: C=C(O)C[C@@H]1C[C@H]1Cl
reaction energy: 11 kcal/mol

reactant: CC(=O)C[C@@H]1C[C@H]1Cl
product: CC(=O)CC/C=C/Cl
reaction energy: -8 kcal/mol

reactant: CC(=O)C[C@@H]1C[C@H]1Cl
product: CC(=O)/C=C\CCCl
reaction energy: -9 kcal/mol

reactant: CC(=O)C[C@@H]1C[C@H]1Cl
product: C/C(O)=C/[C@@H]1C[C@H]1Cl
reaction energy: 7 kcal/mol

reactant: CC(=O)C[C@@H]1C[C@H]1Cl
product: CC(=O)CC1=CC1.Cl
reaction energy: 41 kcal/mol

reactant: CC(=O)C[C@@H]1C[C@H]1Cl
product: CC(=O)CC1C=C1.Cl
reaction energy: 43 kcal/mol

reactant: CC[C@@H]1C[C@@H]1CCl
product: C=C1CC1CC.Cl
reaction energy: 28 kcal/mol

reactant: CC[C@@H]1C[C@@H]1CCl
product: C1C[C@@H]2C[C@@H]2C1.Cl
reaction energy: 2 kcal/mol

reactant: CC[C@@H]1C[C@@H]1CCl
product: CCC(C)/C=C/Cl
reaction energy: -6 kcal/mol

reactant: C1CC1C1CO1
product: O=CCC1CC1
reaction energy: -21 kcal/mol

reactant: C1CC1C1CO1
product: CC(=O)C1CC1
reaction energy: -31 kcal/mol

reactant: C1CC1C1CO1
product: OCC=C1CC1
reaction energy: 0 kcal/mol

reactant: C1CC1C1CO1
product: OC[C@H]1[C@H]2C[C@@H]12
reaction energy: 8 kcal/mol

reactant: C1CC1C1CO1
product: CC/C=C1\CO1
reaction energy: 1 kcal/mol

reactant: C1CC1C1CO1
product: C1C[C@@H]2C[C@@H]2O1
reaction energy: -17 kcal/mol